Substituent effects on [R]CC(=O)SC with hydrogen cyanide (addition), computed (gas phase, no zero-point energy; relative to separate molecules; closed-shell steps only; lowest routes found; ±0.7 kcal/mol)

R = vinyl: C#N.C=CCC(=O)SC → C=CC(C=N)C(=O)SC

barrier, reaction energy (kcal/mol)
- difluoromethyl  87.1  -5.4
- fluoromethyl  90.9  -6.8
- cyclopropyl  86.7  -8.7
- 2-hydroxyethyl  88.4  -7.2
- chloromethyl  87.7  -7.5
- vinyl  82.1  -7.8